Isomers, calculated energies in kcal/mol (electronic energies, gas phase; best shapes found; from a machine-learned potential, ±0.7 kcal/mol)

C=NC(=C=O)OC(=O)NC  0.0
C=N[C@]12OCN[C@@]1(C=O)O2  19.8
C/N=C1/OCNC(=C=O)O1  22.4
C/N=C(\O)OCN=C=C=O  36.9